Isomers by computed energy, kcal/mol (gas phase, no zero-point energy; best shapes found; ±0.5 kcal/mol)

| isomer | energy |
|---|---|
| C#CC(=O)CCCl | 0 |
| C#CC1(Cl)CCO1 | 22 |
| ClC1=C=COCC1 | 23 |
| ClC1=CC12CCO2 | 36 |

---

| isomer | energy |
|---|---|
| CC1(SN)CCCCC1=N | 0 |
| CC1(SN)CCCC=C1N | 2 |
| C=CCC/C(N)=C(/C)SN | 24 |
| CC(CCCC=C=N)SN | 31 |

---

| isomer | energy |
|---|---|
| O=NC(CBr)c1ccc(F)cc1 | 0 |
| O=N[C@H]1[C@H](Br)[C@@]12C=C[C@@H](F)C=C2 | 41 |
| O=NC(CBr)C1=CCC(F)=C=C1 | 75 |

---

| isomer | energy |
|---|---|
| C=C1CCPC1 | 0 |
| CC12CCP1C2 | 8 |
| C=C(C)CC=P | 19 |
| C[C@]12CP[C@H]1C2 | 21 |